Loss of ethane: 10 computed examples (gas phase, electronic energies; closed-shell steps only; from a machine-learned potential)

barrier in kcal/mol
CCC(O)/C=C\N | CC.N=C/C=C/O | 67 ± 1
CCS[SiH2]C(C)N | CC.CC(N)[SiH]=S | 79 ± 2
CCC(C)(C=O)OCF | CC.CC(=C=O)OCF | 81 ± 1
CCC(O)/C=C/CO | CC.O=C/C=C/CO | 89 ± 1
C=CC(O)CC | C=CC=O.CC | 90 ± 1
CC/C=C/C(O)CC | CC.CC/C=C/C=O | 90 ± 1
CCC(C)(CN)NN | C/C(CN)=N/N.CC | 100 ± 1
CCCNC(C)(CC)CN | CC.CCC/N=C(/C)CN | 103 ± 1
C=C(NCCC)SC(=O)N=O | C=NC(=C)SC(=O)N=O.CC | 107 ± 1
CCC1(NN)CC1(C)C | CC.CC1(C)C/C1=N\N | 108 ± 1